Loss of ethanol, calculated (electronic energies, gas phase; products apart; closed-shell steps only)

barrier, reaction energy in kcal/mol
- CCOC1(O)CCO1 → CCO.O=C1CCO1: 39.6 ± 0.3, +1.2 ± 0.3
- CCOC1CCC(S)=C(Cl)C1 → CCO.SC1=C(Cl)CC=CC1: 73.1 ± 0.8, +16.1 ± 0.8
- OCC/C(=C\B(O)O)C1CC1 → CCO.OB(O)C#CC1CC1: 114.5 ± 0.8, +32.6 ± 0.8
- C#C/C(=C\CC)COCC → C#CC(=C)/C=C/C.CCO: 80.4 ± 0.4, +12.8 ± 0.4
- CCN=C=C(CF)OCC → C/C=N/C#CCF.CCO: 71.7 ± 0.7, +20.2 ± 0.7
- C#CC(C)(OCC)C(C)C → C#CC(=C)C(C)C.CCO: 68.6 ± 0.4, +14.6 ± 0.4